Calculated reactions, lowest barriers found (gas phase, no zero-point energy; machine-learned potential, ±2 kJ/mol)

reactant: CN/C(C)=C\SC
product: C/N=C(\C)[CH-][SH+]C
barrier: 223 kJ/mol
reaction energy: 199 kJ/mol